Easiest reactions found, calculated (gas phase, electronic energies; products apart; ±0.7 kcal/mol)

reaction, barrier, reaction energy (kcal/mol)
CC(=O)CCC(N)(C#N)C=O>>C[C@@]1(O)CC[C@@](C#N)(C=O)N1  40.5  -5.3
CC(=O)CCC(N)(C#N)C=O>>C=C(O)CCC(N)(C#N)C=O  71.7  +13.5
CC(=O)CCC(N)(C#N)C=O>>C/C(O)=C/CC(N)(C#N)C=O  72.3  +9.4
CC(=O)CCC(N)(C#N)C=O>>CC1=CCC(N)(C=O)C(=N)O1  74.9  +2.8
C=C(O)[C@@H]([SiH3])[C@@](C)(N)O>>C=C(O)C([SiH3])C(C)=O.N  35.4  +5.6
C=C(O)[C@@H]([SiH3])[C@@](C)(N)O>>C/C(O)=C/[SiH3].CC(N)=O  38.7  -5.1
C=C(O)[C@@H]([SiH3])[C@@](C)(N)O>>C/C(O)=C\[SiH3].CC(N)=O  39.7  -4.0
C=C(O)[C@@H]([SiH3])[C@@](C)(N)O>>CC(=O)[C@@H]([SiH3])[C@@](C)(N)O  61.5  -10.0